Computed reactions, easiest found (electronic energies, gas phase; reactants and products apart; machine-learned potential)

reaction, reaction energy, barrier (kcal/mol)
Nc1ccccc1.O/C=C/S>>NC1=CC=C[C@@H]([C@H](O)C=S)C1,3.0 ± 0.8,35.4 ± 0.8
Nc1ccccc1.O/C=C/S>>NC1=C[C@@H]([C@H](O)C=S)CC=C1,8.9 ± 0.8,37.3 ± 0.8
COCOC(=O)C(C)O>>COCO[C@@]1(O)O[C@@H]1C,28.6 ± 0.4,54.9 ± 0.4
COCOC(=O)C(C)O>>COCOC(C)C(=O)O,1.6 ± 0.4,58.0 ± 0.4
COCOC(=O)C(C)O>>CC=O.COCO.[C-]#[O+],28.6 ± 0.4,59.1 ± 0.4
COCOC(=O)C(C)O>>C=CC(=O)OCOC.O,14.9 ± 0.4,73.7 ± 0.4
COCOC(=O)C(C)O>>C=O.COC(=O)C(C)O,13.3 ± 0.4,83.0 ± 0.4
COCOC(=O)C(C)O>>COCO/C(O)=C(/C)O,28.3 ± 0.4,83.1 ± 0.4
COCOC(=O)C(C)O>>CC(O)=C=O.COCO,48.1 ± 0.4,84.0 ± 0.4
COCOC(=O)C(C)O>>CC(O)C(=O)COCO,8.8 ± 0.4,94.9 ± 0.4
COCOC(=O)C(C)O>>COCOC(=O)C(C)=O.[H][H],28.3 ± 0.4,100.1 ± 0.4
CO[C@@H]1C2=C(O[C@H]1O)S2>>CO[C@@H](C=O)[C@@H]1SC1=O,-56.7 ± 0.6,18.2 ± 0.7
CO[C@@H]1C2=C(O[C@H]1O)S2>>O[C@@H]1OC(=S)[C@H]2CO[C@@H]12,-70.9 ± 0.6,18.8 ± 2.1
CO[C@@H]1C2=C(O[C@H]1O)S2>>CO[C@H]1[C@H](O)[C@@]12SC2=O,-35.0 ± 0.6,25.0 ± 0.7